Lowest calculated barriers found (electronic energies, gas phase; ±0.6 kcal/mol)

Start: C/N=C1/B/C1=C\NC
* C[N+]#C[BH-]=C=CNC, barrier 4 kcal/mol, energy change -6 kcal/mol
* C/N=C/C=[BH-]\C#[N+]C, barrier 47 kcal/mol, energy change -23 kcal/mol